Computed reactions and their energies (gas phase, no zero-point energy; reactants and products apart; closed-shell steps only; ±0.8 kcal/mol)

reactant: C1S[C@H:3]2[C@:2]1([OH:1])[CH2:4]2.CC(C)[NH:5][CH2:6][OH:7]
product: C1S[CH2:3][CH2:4][C:2]1=[O:1].CC(C)[NH2:5].[CH2:6]=[O:7]
bonds: broken O1-H8, C2-C3, C4-H9, N5-C6, O7-H10; formed C3-H9, C4-H10, H8-N5
reaction energy: -23.1 kcal/mol

reactant: NN=[C:2]=C=O.NSC(F)=[C:1]=S
product: N/N=[C:2](C#[O+])\[C:1]([S-])=C(/F)SN
bonds: formed C1-C2
reaction energy: -35.8 kcal/mol

reactant: FC(=C=S)S[NH2:1].NN=[C:2]=[C:3]=O
product: N/N=[CH:2]/[C:3](=O)[NH:1]SC(F)=C=S
bonds: broken N1-H4; formed N1-C3, H4-C2
reaction energy: -58.3 kcal/mol

reactant: CC(=O)C(O)[OH:5].CC1(CO)[C:1](=[O:4])[CH:2]=[N:3]1
product: CC(=O)[C@@H](O)[O:5][C@H:2]1[C@:1]2([OH:4])[C@@](C)(CO)[N:3]21
bonds: broken O5-H6; formed C1-N3, C2-O5, O4-H6
reaction energy: 13.5 kcal/mol

reactant: CC1(C[OH:1])N=CC1=O.O=[C:3](C(O)O)[CH3:2]
product: CC1(C[O:1][C:3](=O)C(O)O)N=CC1=O.[CH4:2]
bonds: broken O1-H4, C2-C3; formed O1-C3, H4-C2
reaction energy: -10.7 kcal/mol

reactant: CC(C)[CH:1]([SiH3:2])[N:3](C)C
product: CC(C)[CH2:1][SiH2:2][N:3](C)C
bonds: broken C1-N3, Si2-H4; formed C1-H4, Si2-N3
reaction energy: -28.6 kcal/mol